[1,5] hydrogen shift, calculated (gas phase, no zero-point energy; closed-shell steps only; from a machine-learned potential)

(barrier, reaction energy; kcal/mol)
CSC(=O)C(=O)N=O → C=[S+]C(=O)/C(O)=N\[O-]: 53.8 ± 2.1, 42.1 ± 2.1
CCC(C#N)=C(C=O)C=O → CCC(=C=N)C(=C=O)C=O: 63.4 ± 0.7, 20.2 ± 0.7
C=C(O)C#C[C@@H]1P[C@H]1O → CC(O)=C=C=C1PC1O: 69.0 ± 0.6, 12.5 ± 0.6
CC1=C(N)C=CCC1C → C=C1C(N)=CCCC1C: 65.5 ± 0.6, 0.3 ± 0.6
O=C(CBr)Cc1ccco1 → O=C(/C=C1/C=CCO1)CBr: 88.8 ± 0.7, 9.4 ± 0.7
C=NC(=C=CN)C#CF → C=NC(=C=CF)C#CN: 51.2 ± 0.7, -11.3 ± 0.6